Computed reactions, easiest found (gas phase, electronic energies; products apart; closed-shell steps only)

CC/C(O)=C1\OCCS1
1. CCC([O-])C1=[S+]CCO1; barrier 264 ± 3 kJ/mol; reaction energy 166 ± 3 kJ/mol  ([1,2] hydrogen shift)
2. CCC(=O)C1OCCS1; barrier 267 ± 3 kJ/mol; reaction energy -39 ± 3 kJ/mol  ([1,3] hydrogen shift)
3. C=COC(=S)C(O)CC; barrier 277 ± 9 kJ/mol; reaction energy 19 ± 3 kJ/mol


C/C(=N\CN)OCO
1. C=O.CC(=O)NCN; barrier 72 ± 2 kJ/mol; reaction energy 13 ± 2 kJ/mol  (loss of formaldehyde)
2. CC(=O)N(CN)CO; barrier 221 ± 2 kJ/mol; reaction energy -60 ± 2 kJ/mol  ([1,3] shift of a group)
3. C/C(O)=N\CN.C=O; barrier 239 ± 2 kJ/mol; reaction energy 73 ± 2 kJ/mol  (loss of formaldehyde)


C[C@@H]1C=N[Si@H](C)N=C1O
1. C[C@@H]1C=N[Si@H](C)NC1=O; barrier 132 ± 3 kJ/mol; reaction energy -45 ± 3 kJ/mol  ([1,3] hydrogen shift)
2. CC1CN=[Si](C)N=C1O; barrier 273 ± 3 kJ/mol; reaction energy 101 ± 3 kJ/mol  ([1,3] hydrogen shift)
3. CC1=C(O)N[SiH](C)N=C1; barrier 317 ± 3 kJ/mol; reaction energy 8 ± 3 kJ/mol  ([1,3] hydrogen shift)
4. CC1=C=N[SiH](C)N=C1.O; barrier 328 ± 3 kJ/mol; reaction energy 189 ± 3 kJ/mol  (loss of water)
5. CC/C=N\[SiH](C)N=C=O; barrier 337 ± 3 kJ/mol; reaction energy -33 ± 3 kJ/mol